Computed reactions, easiest found (gas phase, electronic energies; products apart; closed-shell steps only; from a machine-learned potential)

Start: C=CC(=C)S
→ SC1=CCC1: barrier 179 ± 2 kJ/mol, ΔE 35 ± 2 kJ/mol
→ C=CC(C)=S: barrier 226 ± 2 kJ/mol, ΔE -20 ± 2 kJ/mol
→ S=C1CCC1: barrier 247 ± 8 kJ/mol, ΔE 11 ± 2 kJ/mol
→ C=C1SC1C: barrier 251 ± 1 kJ/mol, ΔE 21 ± 1 kJ/mol
→ C#CC=C.S: barrier 355 ± 2 kJ/mol, ΔE 148 ± 2 kJ/mol
Start: C=CC(CN)OC(=O)CP(C)C
→ C=C[C@H]1CN[C@@](O)(CP(C)C)O1: barrier 177 ± 4 kJ/mol, ΔE 30 ± 4 kJ/mol
→ CP(C)CC(=O)OC/C=C/CN: barrier 178 ± 4 kJ/mol, ΔE 12 ± 4 kJ/mol
→ CP(C)CC(=O)OC/C=C\CN: barrier 195 ± 4 kJ/mol, ΔE 6 ± 4 kJ/mol
→ C[C@H]1O/C(=C\P(C)C)O[C@H]1CN: barrier 260 ± 4 kJ/mol, ΔE 45 ± 4 kJ/mol
→ C/C=C(/CN)OC(=O)CP(C)C: barrier 276 ± 4 kJ/mol, ΔE -5 ± 4 kJ/mol
→ C=C=CCN.CP(C)CC(=O)O: barrier 284 ± 4 kJ/mol, ΔE 115 ± 4 kJ/mol
→ C=CC(CN)O/C(O)=C/P(C)C: barrier 316 ± 4 kJ/mol, ΔE 94 ± 4 kJ/mol
→ C[C@H]1NC[C@H]1OC(=O)CP(C)C: barrier 325 ± 4 kJ/mol, ΔE 27 ± 4 kJ/mol
→ C=CC1CNC(=O)O1.CP(C)C: barrier 350 ± 4 kJ/mol, ΔE 5 ± 4 kJ/mol
Start: C=C1OC=C1CO
→ C=C=C(C=O)CO: barrier 116 ± 1 kJ/mol, ΔE -72 ± 1 kJ/mol
Start: CC1(C(=O)O)CC[SiH2]C1
→ CCC1(C)C[SiH2]OC1=O: barrier 241 ± 3 kJ/mol, ΔE -83 ± 3 kJ/mol
→ C[C@]12CC[Si@H](C1)O[C@@H]2O: barrier 287 ± 3 kJ/mol, ΔE -57 ± 3 kJ/mol
→ C[C@]1(C=O)CC[Si@@H](O)C1: barrier 299 ± 3 kJ/mol, ΔE -85 ± 3 kJ/mol
→ CC1CC[SiH2]C1.O=C=O: barrier 324 ± 3 kJ/mol, ΔE -14 ± 3 kJ/mol
Start: CC(C)(Br)C(C(=S)Br)N(O)P
→ Br.CC(C)(Br)C(=C=S)N(O)P: barrier 186 ± 3 kJ/mol, ΔE 83 ± 3 kJ/mol
→ CC(C)(Br)C(N=[PH2]O)C(=S)Br: barrier 207 ± 9 kJ/mol, ΔE -217 ± 3 kJ/mol
→ CC(C)(Br)/C(=N/P)C(=S)Br.O: barrier 220 ± 3 kJ/mol, ΔE -129 ± 3 kJ/mol
→ CC(C)(Br)C(N=P)C(=S)Br.O: barrier 233 ± 3 kJ/mol, ΔE -103 ± 3 kJ/mol
→ CC(C)(Br)/C(=N\P)C(=S)Br.O: barrier 236 ± 4 kJ/mol, ΔE -112 ± 3 kJ/mol
→ CC(C)(Br)/C(=C(\S)Br)N(O)P: barrier 257 ± 3 kJ/mol, ΔE 19 ± 3 kJ/mol
→ CC1(Br)C[SH+][C-](Br)C1N(O)P: barrier 266 ± 9 kJ/mol, ΔE 179 ± 3 kJ/mol
Start: C=CC(=C)C
→ CC1=CCC1: barrier 195 ± 2 kJ/mol, ΔE 42 ± 1 kJ/mol
Start: OOCC1=CCSOO1
→ O=C(COO)C1CS1=O: barrier 4 ± 3 kJ/mol, ΔE -212 ± 3 kJ/mol
Start: C=C(/C=C\CCl)C(F)(F)F
→ C/C(=C\C=C\Cl)C(F)(F)F: barrier 148 ± 3 kJ/mol, ΔE -26 ± 3 kJ/mol
→ C/C(=C\C=C/Cl)C(F)(F)F: barrier 164 ± 3 kJ/mol, ΔE -27 ± 3 kJ/mol
→ FC(F)(F)C1=CC(CCl)C1: barrier 190 ± 3 kJ/mol, ΔE 23 ± 3 kJ/mol
→ C=C/C=C(\CCl)C(F)(F)F: barrier 203 ± 4 kJ/mol, ΔE -11 ± 3 kJ/mol
→ C=C=CC(=C)C(F)(F)F.Cl: barrier 303 ± 3 kJ/mol, ΔE 111 ± 3 kJ/mol
Start: BCCCC(C)C(Br)=C=NN
→ C[C@H](C[C@@H]1[BH2-]C1)/C(Br)=C/N=[NH2+]: barrier 196 ± 9 kJ/mol, ΔE 110 ± 9 kJ/mol
Start: C=CC(OC(=O)CCCO)c1ccc(Cl)cc1
→ O=C(CCCO)OC/C=C/c1ccc(Cl)cc1: barrier 263 ± 5 kJ/mol, ΔE -11 ± 5 kJ/mol
→ C=CC(OC(=O)CC)c1ccc(Cl)cc1.C=O: barrier 402 ± 5 kJ/mol, ΔE 79 ± 5 kJ/mol
Start: CC(C)P[C@H]1C2=C[C@]21S
→ CC(C)P1[C@H]2C=C(S)[C@H]21: barrier 55 ± 3 kJ/mol, ΔE -181 ± 3 kJ/mol
Start: C=CC(=C)[N+](=O)[O-]
→ O=[N+]([O-])C1=CCC1: barrier 175 ± 2 kJ/mol, ΔE 31 ± 2 kJ/mol
→ C=C=CCON=O: barrier 214 ± 2 kJ/mol, ΔE 57 ± 2 kJ/mol
→ C=CC(=C)ON=O: barrier 236 ± 2 kJ/mol, ΔE -9 ± 2 kJ/mol
→ C#CC=C.O=NO: barrier 240 ± 2 kJ/mol, ΔE 120 ± 2 kJ/mol